Computed reactant, transition state and product (gas phase, no zero-point energy; ±3 kJ/mol)

CCC1(N)CCPC1 → C/C=C1\CCPC1.N (loss of ammonia)

22
reactant, positions in Å
C 0.73 -1.52 -1.68
C 0.17 -0.14 -1.37
C 0.44 0.39 0.04
N 1.87 0.66 0.16
C -0.12 -0.56 1.12
C -1.64 -0.52 1.03
P -2.09 1.27 0.74
C -0.34 1.70 0.22
H 0.55 -1.78 -2.72
H 0.27 -2.29 -1.06
H 1.81 -1.56 -1.52
H -0.91 -0.14 -1.56
H 0.60 0.59 -2.06
H 2.40 -0.20 0.05
H 2.07 1.00 1.09
H 0.29 -1.57 1.01
H 0.20 -0.18 2.09
H -2.13 -0.89 1.92
H -2.00 -1.11 0.19
H -1.96 1.66 2.09
H -0.33 2.28 -0.70
H 0.13 2.31 1.00

22
transition state, 312 kJ/mol above the reactant
C 0.34 -1.54 -1.73
C 0.15 -0.06 -1.46
C 0.33 0.38 -0.03
N 1.85 0.70 -0.06
C 0.01 -0.61 1.09
C -1.52 -0.66 1.10
P -2.10 1.09 0.92
C -0.44 1.66 0.26
H 0.29 -1.74 -2.80
H -0.39 -2.20 -1.25
H 1.33 -1.90 -1.41
H -0.78 0.32 -1.88
H 1.73 0.73 -1.17
H 2.42 -0.09 0.22
H 2.15 1.53 0.44
H 0.45 -1.59 0.91
H 0.37 -0.24 2.06
H -1.93 -1.11 2.00
H -1.87 -1.23 0.24
H -1.85 1.45 2.27
H -0.56 2.24 -0.66
H 0.04 2.28 1.01

22
product, 49 kJ/mol relative to the reactant
C 0.84 -1.45 -2.02
C 0.19 -0.17 -1.61
C -0.40 0.09 -0.44
N 2.40 1.02 1.14
C -0.61 -0.89 0.69
C -2.02 -0.64 1.22
P -2.23 1.20 1.28
C -1.02 1.44 -0.12
H 0.38 -1.85 -2.93
H 0.79 -2.21 -1.25
H 1.90 -1.29 -2.26
H 0.22 0.63 -2.34
H 1.93 0.78 0.28
H 3.01 0.25 1.37
H 3.01 1.81 0.94
H -0.46 -1.92 0.38
H 0.11 -0.67 1.49
H -2.19 -1.08 2.20
H -2.76 -1.04 0.54
H -1.28 1.40 2.31
H -1.53 1.84 -1.00
H -0.27 2.16 0.19

Bond lengths, start to saddle to product (Å; atoms in order): C2–H13 1.09, 1.78, 2.74; C3–N4 1.46, 1.56, 3.35; N4–H13 2.56, 1.12, 1.01


C[C@H]1C[C@@H](S)[C@H]1[C@H](O)Br → Br.C[C@H]1C[C@@H](S)[C@H]1C=O (loss of hydrogen bromide)

20
reactant, positions in Å
C -1.99 -0.81 -0.62
C -0.85 0.13 -0.95
C -0.84 1.47 -0.19
C 0.69 1.37 -0.07
S 1.28 1.91 1.55
C 0.62 -0.14 -0.48
C 0.87 -1.11 0.64
O 2.21 -1.04 0.96
Br 0.45 -2.96 0.04
H -2.93 -0.32 -0.85
H -2.00 -1.07 0.44
H -1.94 -1.74 -1.19
H -0.82 0.31 -2.03
H -1.32 1.36 0.79
H -1.24 2.34 -0.69
H 1.20 1.94 -0.84
H 2.56 1.57 1.40
H 1.31 -0.39 -1.28
H 0.22 -0.97 1.50
H 2.37 -1.59 1.73

20
transition state, 109 kJ/mol above the reactant
C -1.77 -0.87 -0.89
C -0.74 0.23 -0.99
C -0.86 1.46 -0.06
C 0.67 1.52 -0.02
S 1.37 2.03 1.56
C 0.73 0.02 -0.49
C 0.87 -0.85 0.68
O 1.99 -1.45 0.84
Br -0.14 -3.35 1.31
H -2.73 -0.50 -1.24
H -1.88 -1.23 0.13
H -1.48 -1.73 -1.50
H -0.65 0.58 -2.02
H -1.27 1.17 0.90
H -1.39 2.34 -0.43
H 1.06 2.15 -0.82
H 2.66 2.03 1.19
H 1.49 -0.22 -1.23
H 0.13 -0.89 1.46
H 1.79 -2.19 1.49

20
product, 25 kJ/mol relative to the reactant
C -1.56 -0.80 -1.20
C -0.62 0.38 -1.13
C -0.86 1.48 -0.08
C 0.67 1.61 0.06
S 1.27 1.99 1.72
C 0.82 0.19 -0.54
C 0.84 -0.89 0.49
O 1.54 -1.88 0.41
Br 0.11 -3.53 2.81
H -2.53 -0.49 -1.58
H -1.73 -1.25 -0.21
H -1.17 -1.58 -1.85
H -0.51 0.83 -2.11
H -1.31 1.07 0.83
H -1.41 2.37 -0.37
H 1.05 2.35 -0.64
H 2.57 2.11 1.39
H 1.63 0.02 -1.25
H 0.15 -0.77 1.34
H 0.92 -2.97 1.77

Changing bonds at start, saddle and product (Å; atoms numbered as listed): C7–Br9 1.99, 2.77, 3.59; O8–H20 0.96, 1.00, 1.84; Br9–H20 2.90, 2.26, 1.44


COC(CN)(SC)C(C)=O → C=N.CO/C(SC)=C(\C)O

23
reactant, positions in Å
C 0.90 1.80 1.03
O -0.16 1.25 0.25
C -0.03 -0.12 -0.04
C -1.24 -0.44 -0.94
N -1.33 -1.80 -1.41
S 0.00 -1.17 1.45
C -1.48 -0.54 2.26
C 1.25 -0.41 -0.82
C 1.53 0.49 -2.00
O 1.96 -1.35 -0.55
H 1.87 1.66 0.54
H 0.69 2.86 1.12
H 0.94 1.34 2.02
H -1.20 0.24 -1.79
H -2.14 -0.19 -0.38
H -1.23 -2.45 -0.64
H -0.58 -2.02 -2.06
H -2.39 -0.82 1.73
H -1.43 0.54 2.37
H -1.50 -1.00 3.25
H 1.05 0.06 -2.88
H 1.14 1.49 -1.85
H 2.60 0.51 -2.18

23
transition state, 182 kJ/mol above the reactant
C 0.91 2.00 1.16
O -0.04 1.33 0.35
C 0.27 0.00 0.14
C -1.49 -0.88 -1.31
N -1.12 -2.14 -1.35
S 0.07 -1.12 1.49
C -1.40 -0.41 2.26
C 1.01 -0.40 -0.96
C 1.46 0.59 -2.00
O 1.24 -1.66 -1.18
H 1.89 2.00 0.68
H 0.56 3.02 1.28
H 1.00 1.52 2.14
H -1.21 -0.24 -2.13
H -2.23 -0.52 -0.61
H -1.43 -2.65 -0.53
H 0.09 -2.14 -1.43
H -2.29 -0.55 1.64
H -1.27 0.65 2.46
H -1.54 -0.95 3.20
H 1.04 0.31 -2.96
H 1.16 1.61 -1.75
H 2.54 0.54 -2.09

23
product, 102 kJ/mol relative to the reactant
C 2.09 2.00 1.59
O 0.91 1.90 0.80
C 0.65 0.60 0.39
C -2.29 -2.61 -1.77
N -1.61 -2.75 -0.71
S 0.13 -0.56 1.60
C -1.57 -0.01 1.85
C 0.76 0.29 -0.92
C 1.29 1.22 -1.95
O 0.39 -0.90 -1.44
H 2.97 1.76 0.99
H 2.15 3.03 1.93
H 2.04 1.33 2.45
H -1.97 -1.86 -2.49
H -3.17 -3.20 -2.01
H -1.99 -3.48 -0.11
H -0.07 -1.46 -0.78
H -2.18 -0.23 0.97
H -1.59 1.06 2.06
H -1.96 -0.55 2.71
H 0.51 1.44 -2.68
H 1.63 2.14 -1.51
H 2.11 0.73 -2.49

Bond lengths, start to saddle to product (Å; atoms in order): C3–C4 1.54, 2.44, 4.86; N5–H17 1.01, 1.21, 2.01; O10–H17 3.03, 1.27, 0.98